OCC1CC1 with 5 partners: lowest calculated barriers found (gas phase, no zero-point energy; relative to the pair in contact; products in contact; closed-shell steps only; from a machine-learned potential)

- methaniminium → [NH3+]COCC1CC1 (barrier 80 ± 2 kJ/mol, reaction energy -36 ± 2 kJ/mol)
- bromide → BrCC1CC1.[OH-] (barrier 216 ± 2 kJ/mol, reaction energy +186 ± 2 kJ/mol)
- azide ion → [N-]=[N+]1CCC(CO)[N-]1 (barrier 320 ± 9 kJ/mol, reaction energy +124 ± 3 kJ/mol)
- nitronium → O=[N+]([O-])O.[CH2+]C1CC1 (barrier 39 ± 2 kJ/mol, reaction energy 0 ± 2 kJ/mol)
- tert-butyl cation → CC(C)(C)CCC1C[OH+]1 (barrier 10 ± 2 kJ/mol, reaction energy -77 ± 2 kJ/mol)